Isomers, calculated energies in kcal/mol (electronic energies, gas phase; best shapes found; machine-learned potential)

C=CC1=NC=C=N1  0
N#C/C=[N+]1\[C-]=CC1  14 ± 2
C#C/N=C1/C2CN12  17 ± 2
C1#[N+][C-]=CCN=C1  21 ± 2
C1=CN2CC=C2N=1  25 ± 2
C1#[N+][C-]2C=CN2C1  35 ± 2

C=C1NC1OC=O  0
O=CCC1=NC1O  2 ± 1
O[C@H]1CC2=N[C@H]2O1  18 ± 1

C=C1CC(=N)NC1O  0
C/C(=C\O)CNC#N  15 ± 1
C=C(C)C(O)N=C=N  18 ± 1
CC1(C)C(O)N1C#N  22 ± 1

COCC1(C)SP(O)C1(C)C  0
COCC(C)(S)C(C)(C)P=O  14 ± 1
C=C(C)C(C)(C)P(O)SOC  19 ± 1

CC(=O)NCC(=O)CO  0
CC(=O)NC/C(O)=C/O  5 ± 1
CC1=NCC(O)(CO)O1  8 ± 1
C[C@]12NC[C@](O)(CO1)O2  15 ± 1
C=C1NCC(O)(CO)O1  21 ± 1
C=C(O)NCC(=O)CO  27 ± 1
C=C=NCC(O)(O)CO  37 ± 1

CC(F)(CO)S/C(N)=N/O  0
C[C@]1(F)CO[C@](N)(NO)S1  2 ± 1
CC(F)(CO)[SH+]C(=N)[N-]O  57 ± 1